Calculated relative energies of isomers, kcal/mol (gas phase, electronic energies; best shapes found; ±0.6 kcal/mol)

C#C/N=C([O-])\C=[NH+]/N < C#C/N=C([O-])\C=[NH+]\N < C#CN1O/C1=C\NN
0.0, 0.8, 63.2

C=C[SiH](F)NC(=O)SN < NS[C@@]12C[C@@H](O1)[Si@H](F)N2 < NSC1=C[C@H]([Si@@H](N)F)O1
0.0, 39.9, 42.8

CC1(C)C[C@@H]2S[C@@]21C < CC1=C(S)CC1(C)C < CC1(C)CC1(C)C=S < C=C1C(S)CC1(C)C < CC1(C)C=CC1(C)S
0.0, 0.5, 3.2, 3.7, 7.9

N=CC(=O)CCN < O=C1CCNNC1 < OC1=CNNCC1 < OC1=CCNNC1 < C=NNCCC=O < C=C(O)CCN=N < C=NNCC(=C)O < OC12CCNN1C2 < OC12CCN1NC2
0.0, 12.8, 20.9, 22.5, 26.5, 28.6, 30.1, 37.7, 47.4

C=C=C/C=N\C(=O)OC < C#C/C(C)=N\C(=O)OC < COC=C=CCN=C=O < C#CC(=C)/N=C(\O)OC < C#CC1CN1C(=O)OC < COC1=NCC=C=CO1 < C=C1[C@@H]2[C@H]1N2C(=O)OC
0.0, 0.3, 9.1, 14.0, 18.8, 31.1, 38.3

C=C1[SiH2]N=CSC1(C)F < C/C(F)=C(/[SiH3])CN=C=S < C=C([SiH3])C(C)(F)SC#N < C[C@@]1(F)C[C@@]1([SiH3])N=C=S
0.0, 18.4, 24.4, 27.2